Computed reactions and barriers (electronic energies, gas phase; products apart; closed-shell steps only)

N#C[C:1]1=NC=C[CH2:2]CC1 → N#C[CH:1]1CC[CH:2]=CC=N1 ([1,5] hydrogen shift): broken C2–H3; formed C1–H3; energy change 1 ± 1 kcal/mol, Ea = 34 ± 1 kcal/mol

N#CC1=NC=[CH:1]CC[CH2:2]1 → N#CC1=[CH:2]CC[CH2:1]C=N1 ([1,5] hydrogen shift): broken C2–H3; formed C1–H3; energy change -1 ± 1 kcal/mol, Ea = 36 ± 1 kcal/mol

N#C[C:1]1=NC=[CH:2][CH2:3]CC1 → N#C[C@:1]12CC[C@H:3]1[CH2:2]C=N2 (rearrangement): broken C3–H4; formed C1–C3, C2–H4; energy change 1 ± 1 kcal/mol, Ea = 62 ± 1 kcal/mol

N#C[C:1]1=NC=[CH:2]CCC1 → N#C[C@:1]12CCC[C@@H:2]1C=N2 (ring closure (ring of 4)): formed C1–C2; energy change 43 ± 1 kcal/mol, Ea = 73 ± 1 kcal/mol

N#CC1=NC=[CH:1]C[CH2:2][CH2:3]1 → N#CC(/N=C\[CH:1]1C[CH2:2]1)=[CH2:3] ([1,5] shift of a group): broken C2–C3; formed C1–C2; energy change 24 ± 1 kcal/mol, Ea = 80 ± 1 kcal/mol

N#CC1=NC=C[CH2:1][CH2:2][CH2:3]1 → N#CC(/N=C\C=[CH:1]/[CH3:2])=[CH2:3] (rearrangement): broken C1–H4, C2–C3; formed C2–H4; energy change 16 ± 1 kcal/mol, Ea = 86 ± 1 kcal/mol

[SiH3]CCC[CH:2]([CH3:1])[F:3] → [FH:3].[SiH3]CCC[CH:2]=[CH2:1] (loss of hydrogen fluoride): broken C1–H4, C2–F3; formed F3–H4; energy change 17 ± 1 kcal/mol, Ea = 60 ± 1 kcal/mol

C[CH:1]([F:2])[CH2:3]CC[SiH3] → C/[CH:1]=[CH:3]/CC[SiH3].[FH:2] (loss of hydrogen fluoride): broken C1–F2, C3–H4; formed F2–H4; energy change 15 ± 1 kcal/mol, Ea = 61 ± 1 kcal/mol

C[CH:1](CCC[SiH3:3])[F:2] → C[CH2:1]CCC[SiH2:3][F:2] (rearrangement): broken C1–F2, Si3–H4; formed C1–H4, F2–Si3; energy change -48 ± 1 kcal/mol, Ea = 64 ± 1 kcal/mol

C[CH:1](CCC[SiH3:3])[F:2] → C[CH:1]1CCC[SiH2:3]1.[FH:2] (loss of hydrogen fluoride): broken C1–F2, Si3–H4; formed C1–Si3, F2–H4; energy change -5 ± 1 kcal/mol, Ea = 86 ± 1 kcal/mol

CC(F)[CH2:1][CH2:2][CH2:3][SiH3] → CC(F)[CH:1]=[CH2:2].[SiH3][CH3:3] (fragmentation): broken C1–H4, C2–C3; formed C3–H4; energy change 22 ± 1 kcal/mol, Ea = 111 ± 1 kcal/mol

CC(F)C[CH2:1][CH2:2][SiH3:3] → CC(F)C[CH2:1][SiH2:3][CH3:2] (rearrangement): broken C1–C2, Si3–H4; formed C1–Si3, C2–H4; energy change -10 ± 1 kcal/mol, Ea = 117 ± 2 kcal/mol